Calculated reactions and barriers (gas phase, electronic energies; reactants and products apart; from a machine-learned potential, ±0.8 kcal/mol)

C[C:4]#C[N:5]1C[O:6]1.N#C[CH:1]([NH2:2])[Br:3] → C[C:4](=C=[N:5]C[OH:6])[Br:3].N#C[CH:1]=[NH:2] (exchange): broken C1-Br3, N2-H7, N5-O6; formed Br3-C4, H7-O6; barrier 7.4 kcal/mol; reaction energy -55.9 kcal/mol